Calculated barriers (electronic energies, gas phase; relative to separate molecules; closed-shell steps only; from a machine-learned potential)

product, barrier (kcal/mol)

Start: C=C1/C(=C\NC)CCSC1C
C/N=C/C1=C(C)C(C)SCC1	28.1 ± 0.8  ([1,5] hydrogen shift)
C/C=C(C)/C(=C\NC)CC=S	57.4 ± 0.8
C=C=C(/C=N/C)CCSCC	89.8 ± 0.8

* * *

Start: O=C1CC=CC(Br)O1
Br.O=c1cccco1	32.3 ± 0.6  (loss of hydrogen bromide)
O=C/C=C\CC(=O)Br	38.6 ± 0.6
C=C/C=C\Br.O=C=O	53.1 ± 0.6  (retro-[4+2] cycloaddition)
O=C=C/C=C\C(O)Br	65.7 ± 0.6
OC1=CC=CC(Br)O1	67.3 ± 0.6  ([1,3] hydrogen shift)
O=CC/C=C\C(=O)Br	71.2 ± 0.6

* * *

Start: CC1OCC=C(O)CC1=O
C[C@@H]1OC[C@@H]2C(=O)C[C@]12O	37.0 ± 0.4
C=CC(O)CC(=O)C(C)=O	54.3 ± 0.4
CC1OCCC(=O)CC1=O	57.5 ± 0.4  ([1,3] hydrogen shift)
C/C=C(/O)C/C(O)=C\C=O	61.4 ± 0.4
CC(=O)C(C)OCC=C=O	88.6 ± 0.4

* * *

Start: C=C(N)C(C)(/C=C/CC)SC
C=S.CC/C=C/C(C)=C(\C)N	39.3 ± 0.8
C=C(N)/C(C)=C/CCC.C=S	44.2 ± 0.8
C/C=C/[C@H]1[C@](C)(N)[C@]1(C)SC	53.5 ± 0.8
CCC1=C[C@@](C)(SC)[C@H](N)C1	110.9 ± 0.8

* * *

Start: COC#COC(N)(Cl)Cl
COC=C=O.N=C(Cl)Cl	24.3 ± 0.6
COC#COC(=N)Cl.Cl	30.0 ± 0.6  (loss of hydrogen chloride)

* * *

Start: C=CC(S)SC.C=CC/C=C/Cl
CSC(S)CCC/C=C\C=C\Cl	32.8 ± 0.9  (addition)
CS[C@@H](S)/C=C\[C@H](C)C/C=C/Cl	55.3 ± 2.2  (addition)

* * *

Start: CN1CCCC1(O)F
CN1CCCC1=O.F	16.2 ± 0.6  (loss of hydrogen fluoride)
CNCCCC(=O)F	32.6 ± 0.6
CN1CCC=C1O.F	34.3 ± 0.6  (loss of hydrogen fluoride)
CN1CCC=C1F.O	59.2 ± 0.6  (loss of water)
CCCN(C)C(=O)F	78.0 ± 0.6

* * *

Start: CC(=O)[C@@H]1COC=C[C@H]1C
C=C1O[C@@H]2C[C@@H](C)[C@H]1CO2	63.9 ± 0.5
CC1=C[C@@H]2OC[C@H]1[C@]2(C)O	68.6 ± 0.5
C=C(C(C)=O)C(C)CC=O	76.7 ± 0.4
C=C=O.CC1C=COCC1	89.8 ± 0.4  (loss of ketene)

* * *

Start: ClP1CN1.O=C=NC(=O)S
O=C(/N=C(\O)S)C1NP1Cl	40.0 ± 0.7  (addition)
O=C=NC(O)(S)N1CP1Cl	40.1 ± 0.7  (addition)

* * *

Start: CCC[C@@H](N)[C@@H](C)CC
CC/C=C/C(C)CC.N	75.0 ± 0.6  (loss of ammonia)
CCC/C=C(\C)CC.N	77.7 ± 0.6  (loss of ammonia)

* * *

Start: C=C(C)N(C)[C@@H]1C[C@@H]1C
C=C(C)N(C)C=C(C)C	68.7 ± 0.6
C=C(C)N(C)/C(C)=C\C	72.5 ± 2.1

* * *

Start: C[C@@H](C(=N)[C@H](O)Cl)C(C)(C)O
C/C=C(\N)C(O)Cl.CC(C)=O	35.8 ± 0.8  (loss of acetone)
C/C(=C(/N)C(O)Cl)C(C)(C)O	77.2 ± 0.8  ([1,3] hydrogen shift)
C.CC(=O)[C@@H](C)C(=N)[C@H](O)Cl	88.9 ± 0.8  (loss of methane)